Calculated reaction energies (electronic energies, gas phase; reactants and products apart; closed-shell steps only; from a machine-learned potential)

C#CC(=O)[CH:1](C#[CH:2])[O:3]/C=[CH:4]/S → C#CC(=O)[CH:1]=C=[CH:2][CH:4](S)C=[O:3] ([3,3] sigmatropic shift): broken C1–O3; formed C2–C4; ΔE -27.2 ± 0.8 kcal/mol

O=[C:2](C#[CH:1])[CH:3](C#[CH:4])O/C=C/S → O=[C:2]=C=[CH:1][CH:4]=C=[CH:3]O/C=C/S ([3,3] sigmatropic shift): broken C2–C3; formed C1–C4; ΔE -6.6 ± 0.8 kcal/mol

C#CC(O/[CH:2]=C/S)C(=O)C#[CH:1] → C#C[C@H]1O[C@H:2](C=[SH+])[CH:1]=C=C1[O-] (ring closure (ring of 6)): formed C1–C2; ΔE 27.1 ± 2.1 kcal/mol

C#CC(=O)[CH:1](C#[CH:2])[O:3]/[CH:4]=C/S → C#CC(=O)[CH:1]=C=[CH2:2].SC=[C:4]=[O:3] (fragmentation): broken C1–O3, C4–H5; formed C2–H5; ΔE -3.8 ± 0.8 kcal/mol

C#CC(=O)C(C#C)O/[CH:1]=C/[SH:2] → C#CC(=O)C(C#C)O[CH2:1]C=[S:2] ([1,3] hydrogen shift): broken S2–H3; formed C1–H3; ΔE 2.6 ± 0.8 kcal/mol

---

COC1=[CH:1]C[CH:2](OC)[O:3]1 → COC([C@@H:1]1C[C@@H:2]1OC)=[O:3] ([1,3] shift of a group): broken C2–O3; formed C1–C2; ΔE -2.3 ± 0.4 kcal/mol

COC1=C[CH2:1][CH:2](OC)[O:3]1 → COC(/C=[CH:1]\[CH2:2]OC)=[O:3] (rearrangement): broken C1–H4, C2–O3; formed C2–H4; ΔE -9.2 ± 0.4 kcal/mol

COC1=C[CH2:1][CH:2]([O:3]C)O1 → COc1c[cH:1][cH:2]o1.C[OH:3] (loss of methanol): broken C1–H4, C2–O3; formed O3–H4; ΔE 10.3 ± 0.4 kcal/mol

COC1=[CH:1]C[CH:2]([O:3][CH3:4])[O:5]1 → COC([CH:1](C[CH:2]=[O:3])[CH3:4])=[O:5] (rearrangement): broken C2–O5, O3–C4; formed C1–C4; ΔE -32.5 ± 0.4 kcal/mol

CO[C:1]1=CC[CH:2]([O:3]C)[O:4]1 → CO[C:1](=CC[CH:2]=[O:4])[O:3]C (rearrangement): broken C1–O4, C2–O3; formed C1–O3; ΔE 7.0 ± 0.4 kcal/mol

---

C1OC(=[O:3])C1=[S:4].ON=[C:1]=[CH:2]Br → O/N=[C:1]1/[CH:2](Br)[S:4]C2=C(OC2)[O:3]1 ([4+2] cycloaddition): formed C1–O3, C2–S4; ΔE -19.5 ± 0.8 kcal/mol

C1OC(=[O:3])C1=[S:4].ON=[C:1]=[CH:2]Br → O/N=[C:1]1\[CH:2](Br)[S:4]C2=C(OC2)[O:3]1 ([4+2] cycloaddition): formed C1–O3, C2–S4; ΔE -17.9 ± 0.8 kcal/mol

BrC=C=N[OH:1].O=[C:2]1C(=S)C[O:3]1 → O=[C:2](C(=S)C[OH:3])[O:1]N=C=CBr (two become one): broken O1–H4, C2–O3; formed O1–C2, H4–O3; ΔE -19.9 ± 0.8 kcal/mol

BrC=C=N[OH:1].C1OC(=[O:2])C1=[S:3] → BrC=C=N[O:1][S:3]C1=C([OH:2])OC1 (addition): broken O1–H4; formed O1–S3, H4–O2; ΔE 14.4 ± 0.8 kcal/mol

BrC=C=N[OH:1].S=C1CO[C:3]1=[O:2] → S=C1CO[C:3]1([O:1]N=C=CBr)[OH:2] (addition): broken O1–H4; formed O1–C3, H4–O2; ΔE -1.1 ± 0.8 kcal/mol

---

CC[C@](C)(P)[C@:1](C)([OH:2])[O:3]C → CCC(C)(P)[C:1](C)=[O:2].C[OH:3] (loss of methanol): broken C1–O3, O2–H4; formed O3–H4; ΔE 7.0 ± 0.7 kcal/mol

CC[C@](C)(P)[C@:1](OC)([CH3:2])[OH:3] → CCC(C)(P)[C:1](OC)=[CH2:2].[OH2:3] (loss of water): broken C1–O3, C2–H4; formed O3–H4; ΔE 14.3 ± 0.7 kcal/mol

CC[C@](C)(P)[C@@:1](O)([CH3:2])[O:3]C → CCC(C)(P)[C:1](O)=[CH2:2].C[OH:3] (loss of methanol): broken C1–O3, C2–H4; formed O3–H4; ΔE 19.3 ± 0.7 kcal/mol

CC[C@](C)(P)[C@:1](OC)([CH3:2])[OH:3] → CCC(C)(P)[C:1](OC)=[O:3].[CH4:2] (loss of methane): broken C1–C2, O3–H4; formed C2–H4; ΔE -7.6 ± 0.7 kcal/mol

CC[C@:1](C)(P)[C@@:2](C)(OC)[OH:3] → CC[CH:1](C)P.CO[C:2](C)=[O:3] (fragmentation): broken C1–C2, O3–H4; formed C1–H4; ΔE -5.1 ± 0.7 kcal/mol

---

C1NNS[C:2]1=[O:1].N/[C:3](F)=C(/S)[NH2:4] → N[C@:3](F)(C(S)=[NH:4])[C@:2]1([OH:1])CNNS1 (addition): broken N4–H5; formed O1–H5, C2–C3; ΔE -17.1 ± 0.8 kcal/mol

C1NNS[C:2]1=[O:1].N/[C:4](S)=C(/F)[NH2:3] → N[C@@:4](S)(C(F)=[NH:3])[C@:2]1([OH:1])CNNS1 (addition): broken N3–H5; formed O1–H5, C2–C4; ΔE -14.2 ± 0.8 kcal/mol

C1NNS[C:2]1=[O:1].N/C(=[C:3](\N)F)[SH:4] → NC([C@@:3](N)(F)[C@@:2]1([OH:1])CNNS1)=[S:4] (addition): broken S4–H5; formed O1–H5, C2–C3; ΔE -31.4 ± 0.8 kcal/mol

N/[C:3](F)=[C:4](\N)S.N1N[CH2:2]C(=[O:1])S1 → N[C@@:3](F)([O:1]C1=[CH:2]NNS1)[C@@H:4](N)S (addition): broken C2–H5; formed O1–C3, H5–C4; ΔE -1.7 ± 0.8 kcal/mol

---

C[SiH](C[N:2]=[CH2:1])[NH2:3] → C[SiH]1C[NH:2][CH2:1][NH:3]1 (rearrangement): broken N3–H4; formed C1–N3, N2–H4; ΔE -2.3 ± 0.4 kcal/mol

C=[N:1][CH2:2][SiH:3](C)N → C=[N:1][Si:3](C)(N)[CH3:2] (rearrangement): broken N1–C2, Si3–H4; formed N1–Si3, C2–H4; ΔE -26.8 ± 0.4 kcal/mol

---

CNC(C)[N:1](C)[OH:2] → CNC(C)[NH+:1](C)[O-:2] (rearrangement): broken O2–H3; formed N1–H3; ΔE 14.7 ± 0.5 kcal/mol

CNC(C)[N:1]([CH3:2])[OH:3] → CNC(C)[N:1]=[CH2:2].[OH2:3] (loss of water): broken N1–O3, C2–H4; formed O3–H4; ΔE -19.8 ± 0.5 kcal/mol

CN[CH:1](C)[N:2](C)[OH:3] → CN/[C:1](C)=[N:2]\C.[OH2:3] (loss of water): broken C1–H4, N2–O3; formed O3–H4; ΔE -32.7 ± 0.5 kcal/mol

CN[CH:1](C)[N:2](C)[OH:3] → CN[C:1](C)([NH:2]C)[OH:3] (rearrangement): broken C1–H4, N2–O3; formed C1–O3, N2–H4; ΔE -39.5 ± 0.5 kcal/mol

CN[CH:1]([CH3:2])[N:3](C)[OH:4] → CN[CH:1]([N:3](C)[CH3:2])[OH:4] (rearrangement): broken C1–C2, N3–O4; formed C1–O4, C2–N3; ΔE -30.9 ± 0.5 kcal/mol

---

O=[C:1]1[CH2:2][C@@H:3]2[C@@H](O)[C@H:4]12 → O=[C:1]=[CH:4]C(O)[CH:3]=[CH2:2] (rearrangement): broken C1–C2, C3–C4; ΔE -5.5 ± 0.3 kcal/mol

O=C1C[C@H]2[C@H:1]([OH:2])[C@@H:3]12 → O=C1CC([CH:1]=[O:2])[CH2:3]1 (rearrangement): broken C1–C3, O2–H4; formed C3–H4; ΔE -19.1 ± 0.3 kcal/mol

O=[C:1]1C[C@H:2]2[C@H:3](O)[C@@H:4]12 → O=[C:1]1C[CH:2]=[CH:4][CH:3]1O (rearrangement): broken C1–C4, C2–C3; formed C1–C3; ΔE -28.3 ± 0.3 kcal/mol

O=C1[C@@H]2[C@H:2]([CH2:1]1)[C@H:3]2O → O=C1C([CH2:3]O)[CH:2]=[CH:1]1 (rearrangement): broken C1–H4, C2–C3; formed C3–H4; ΔE -6.1 ± 0.3 kcal/mol